Computed reactions, easiest found (gas phase, no zero-point energy; products apart; ±3 kJ/mol)

{"reactant": "CC(=O)N=C=CCO", "reactions_kj_mol": [{"product": "C/C(O)=N/C#CCO", "barrier": 154, "reaction_energy": 44, "type": "[1,5] hydrogen shift"}, {"product": "C#C/N=C(/C)O.C=O", "barrier": 164, "reaction_energy": 127, "type": "loss of formaldehyde"}, {"product": "C#CNC(C)=O.C=O", "barrier": 195, "reaction_energy": 103, "type": "loss of formaldehyde"}, {"product": "C=C=NC(C)=O.C=O", "barrier": 281, "reaction_energy": 80, "type": "loss of formaldehyde"}]}


{"reactant": "N#CC(=O)/C=C/C(O)CO", "reactions_kj_mol": [{"product": "C=O.N#CC(=O)C/C=C/O", "barrier": 203, "reaction_energy": 94, "type": "loss of formaldehyde"}, {"product": "N#CC(=O)[C@@H]1C[C@@H](O)CO1", "barrier": 349, "reaction_energy": -19}, {"product": "N#CC(=O)[C@@H]1C[C@H](O)CO1", "barrier": 357, "reaction_energy": -15}, {"product": "C=CC(=O)C#N.O=CCO", "barrier": 409, "reaction_energy": 70}, {"product": "C=O.N#CC(=O)/C=C/CO", "barrier": 418, "reaction_energy": 96, "type": "loss of formaldehyde"}]}